Loss of methylamine: 5 computed examples (gas phase, electronic energies; closed-shell steps only)

(barrier; kcal/mol)
- CCC(F)NCNC → C=NC(F)CC.CN: 48 ± 1
- CNC(CF)N/C(O)=C(/N)[SiH3] → CN.N/C([SiH3])=C(O)/N=C\CF: 55 ± 1
- CNN1CCCC1 → C1=NCCC1.CN: 61 ± 2
- CNCCC(C)CN → C=CC(C)CN.CN: 70 ± 1
- COC(N)(CO)CS → CN.O=C(CO)CS: 71 ± 1